COCN(C)C with 6 partners: lowest computed barriers found (gas phase, electronic energies; relative to separate molecules; products apart, ions in contact; closed-shell steps only; machine-learned potential, ±0.6 kcal/mol)

| partner | products | barrier (kcal/mol) | reaction energy (kcal/mol) |
|---|---|---|---|
| methyl azide | C[N-][N+](C)(C)COC.N#N | 37 | -7 |
| acetic acid | CC(O)O.CO[C]N(C)C | 50 | +38 |
| hydrogen cyanide | CO[CH-][N+](C)(C)C=N | 54 | +51 |
| hydrogen sulfide | COC=[N+](C)C.[H][H].[SH-] | 54 | +38 |
| hydrogen chloride | CCl.CN(C)CO | 55 | -4 |
| hydrazoic acid | CN=[N+]=[N-].CNCOC | 66 | +2 |